Computed reactions and their energies (electronic energies, gas phase; ±0.6 kcal/mol)

O=C=C=C1C[C@@H:1]2N[C@H:2]12>>[O-]C#CC1=[CH:2][NH+]=[CH:1]C1
broken C1–C2
reaction energy -19.5 kcal/mol

O=C=[C:1]=C1[C@H]2[C@@H:3]([CH2:2]1)[NH:4]2>>O=C=[CH:1]C(C1[CH:3]=[N:4]1)=[CH2:2]
broken C2–C3, N4–H5; formed C1–H5
reaction energy -12.4 kcal/mol

O=C=C=[C:1]1C[C@H]2[NH:2][C@H:3]21>>O=C=C=[CH:1]CC1[N:2]=[CH:3]1
broken C1–C3, N2–H4; formed C1–H4
reaction energy 5.8 kcal/mol